Hydrogen shift, calculated (gas phase, electronic energies; closed-shell steps only; from a machine-learned potential)

barrier in kJ/mol
C[C@@]1(N)NNC[C@@H]1N | C[C@@]1(N)[NH2+]N[CH-][C@@H]1N | 318 ± 2
NCC1OC(=S)N(N)P1 | NC[C@@H]1O[C@@H]([S-])[N+](N)=P1 | 296 ± 9
C=C1C(C)C(S)=CCN1C | C=C1C(C)=C(S)[CH-]C[NH+]1C | 290 ± 3
[OH+]=C1CCCC1 | OC1C[CH+]CC1 | 231 ± 1
CC(=O)/C=C1/C=NCN1 | C/C(O)=C/c1cnc[nH]1 | 249 ± 3
FC(=S)C1=NCCO1 | F/C([S-])=C1/NCC=[O+]1 | 318 ± 2
CC(C)CC(N)c1ccc(N)cc1 | CC(C)CC(N)C1=CCC(=N)C=C1 | 345 ± 4
CCC(N)Cc1ccc(N)cc1 | CCC(N)CC1=CCC(=N)C=C1 | 348 ± 4
COC1=CCPO1 | COC1=[O+][P-]CC1 | 194 ± 2
BC1OC=C[Si]1(C)C | [BH2-]=C1[O+]=CC[Si]1(C)C | 218 ± 2
CC1=C2CSCN2CO1 | CC1OC=[N+]2CSC[C-]12 | 264 ± 3
CC1CCN(P)C1 | CC1[CH-]C[NH+](P)C1 | 332 ± 2